Calculated reactions (gas phase, electronic energies; relative to separate molecules; closed-shell steps only)

Br.Nc1ccc[nH]1
- [Br-].[NH2+]=C1CC=CN1: Ea = 2.4 ± 0.5 kcal/mol
- [Br-].[NH2+]=C1C=CCN1: Ea = 3.6 ± 0.5 kcal/mol
- N[C@@H]1C=C[C@@H](Br)N1: Ea = 16.6 ± 0.5 kcal/mol
- NC1=CCC(Br)N1: Ea = 17.3 ± 0.5 kcal/mol
- N[C@@H]1NC=C[C@H]1Br: Ea = 22.3 ± 0.5 kcal/mol
C=C/C=C/OC.Cc1ccc[nH]1
- CO[C@@H]1C=CC[C@H]2NC(C)=C[C@H]21: Ea = 32.6 ± 0.8 kcal/mol
- C=C1NC=CC1CC/C=C/OC: Ea = 51.7 ± 0.9 kcal/mol
- C=C=C[C@@H](OC)[C@]1(C)CC=CN1: Ea = 56.6 ± 0.8 kcal/mol
CCC/C(=N\CC)C1CC1
- C/C=C/C(CCC)=N/CC: Ea = 62.9 ± 2.1 kcal/mol
C=C=C=C1CCCNN1
- CC#CC1=NNCCC1: Ea = 42.7 ± 0.6 kcal/mol
- CC#CC1=CCCNN1: Ea = 52.4 ± 0.7 kcal/mol
CC#CCC(=O)SCC
- C=C.CC#CCC(O)=S: Ea = 55.9 ± 0.6 kcal/mol
- CC#CC=C=O.CCS: Ea = 62.3 ± 0.6 kcal/mol
- CC#C/C=C(/O)SCC: Ea = 63.8 ± 0.6 kcal/mol
- CCSc1ccc(C)o1: Ea = 67.1 ± 0.7 kcal/mol
- CC#C/C=C(\O)SCC: Ea = 67.9 ± 0.7 kcal/mol
- CCSC(=O)C1C=C1C: Ea = 70.2 ± 0.6 kcal/mol
- CCSC1C=C=C(C)O1: Ea = 74.2 ± 0.6 kcal/mol
- C=S.CC#CCC(C)=O: Ea = 96.1 ± 0.6 kcal/mol
BO.Fc1ccc[nH]1
- OBC1C=C(F)NC1: Ea = 27.9 ± 0.6 kcal/mol
- OB[C@@H]1C=C[C@@H](F)N1: Ea = 31.3 ± 0.6 kcal/mol
- OBn1cccc1F.[H][H]: Ea = 32.9 ± 0.6 kcal/mol
- OBC1(F)C=CCN1: Ea = 34.7 ± 0.6 kcal/mol
- BOC1(F)CC=CN1: Ea = 45.3 ± 0.6 kcal/mol